Computed activation energies (gas phase, no zero-point energy; relative to separate molecules; from a machine-learned potential, ±3 kJ/mol)

reactant: C=C1/C(=C(\O)Cl)C1C
product: C=C1C(=C=O)C1C.Cl
barrier: 180 kJ/mol


reactant: C/C(=C\Br)CN.CC1=CSCC1
product: CC1=CCS[C@@H]1[C@](C)(CN)CBr
barrier: 162 kJ/mol


reactant: C#CC(O)(SC)C(OC)OC
product: C=C=C(O)C(OC)OC.C=S
barrier: 168 kJ/mol

reactant: C#CC(O)(SC)C(OC)OC
product: C#CC(=O)C(OC)OC.CS
barrier: 203 kJ/mol

reactant: C#CC(O)(SC)C(OC)OC
product: C#C.COC(OC)C(=O)SC
barrier: 290 kJ/mol

reactant: C#CC(O)(SC)C(OC)OC
product: C=C1OC1(SC)C(OC)OC
barrier: 305 kJ/mol